Calculated reaction path (gas phase, no zero-point energy; machine-learned potential, ±0.4 kcal/mol)

COC(=O)CCC(=O)[O-] → CO/C([O-])=C/CC(=O)O ([1,4] hydrogen shift)

Reactant (Å):
C 0.247 -0.668 -0.015
C 1.157 -0.830 1.186
C 1.547 -2.314 1.428
O 2.617 -2.487 2.050
O 0.735 -3.169 1.000
C -0.404 0.672 -0.139
O -0.555 1.503 0.723
O -0.873 0.879 -1.403
C -1.548 2.118 -1.577
H -0.539 -1.425 0.052
H 0.770 -0.882 -0.948
H 2.065 -0.235 1.084
H 0.644 -0.475 2.082
H -1.870 2.138 -2.613
H -2.407 2.190 -0.911
H -0.883 2.954 -1.371

Transition state (Å), 15.7 kcal/mol above it:
C 0.656 -0.429 -0.263
C 1.629 -0.581 0.881
C 1.406 -1.970 1.511
O 2.130 -2.432 2.382
O 0.361 -2.550 0.993
C -0.319 0.608 -0.177
O -0.690 1.233 0.809
O -0.931 0.853 -1.401
C -1.993 1.783 -1.330
H 0.115 -1.680 0.209
H 1.034 -0.595 -1.266
H 2.681 -0.500 0.599
H 1.437 0.160 1.657
H -2.379 1.874 -2.344
H -2.782 1.437 -0.662
H -1.651 2.754 -0.972

Product (Å), at +12.7 kcal/mol:
C 0.729 -0.330 -0.316
C 1.610 -0.592 0.868
C 1.391 -1.959 1.508
O 2.110 -2.457 2.348
O 0.298 -2.574 1.055
C -0.274 0.631 -0.210
O -0.683 1.232 0.794
O -0.897 0.904 -1.443
C -1.958 1.825 -1.345
H -0.027 -1.925 0.363
H 1.060 -0.610 -1.306
H 2.681 -0.515 0.662
H 1.383 0.139 1.650
H -2.358 1.932 -2.353
H -2.742 1.469 -0.673
H -1.621 2.794 -0.976

Bond lengths, start to saddle to product (Å; atoms in order): C1–H10 1.09, 1.44, 1.89; O5–H10 2.36, 1.20, 1.00